Computed reactions and their energies (electronic energies, gas phase; products apart; closed-shell steps only; from a machine-learned potential, ±0.6 kcal/mol)

reactant: NC(N)C1=CCCO1
product: N.N=CC1=CCCO1
reaction energy: 10.7 kcal/mol

reactant: NC(N)C1=CCCO1
product: C/C=C\C(=O)C(N)N
reaction energy: -3.4 kcal/mol

reactant: NC(N)C1=CCCO1
product: N[C@@H]1N[C@@]12CCCO2
reaction energy: 12.4 kcal/mol